Easiest reactions found, calculated (electronic energies, gas phase; relative to separate molecules; products apart, ions in contact; closed-shell steps only)

reactant: C=C=C(CF)NOC
product: C=CC(=N)CF.C=O
barrier: 1.29 ± 0.03 eV
reaction energy: -1.83 ± 0.02 eV

reactant: CN1OC(=O)CC1CC=S
product: CNOC(=O)C/C=C/C=S
barrier: 2.26 ± 0.03 eV
reaction energy: 0.38 ± 0.03 eV

reactant: CN1OC(=O)CC1CC=S
product: C=NC(CC=S)CC(=O)O
barrier: 2.44 ± 0.03 eV
reaction energy: -1.18 ± 0.03 eV

reactant: CN1OC(=O)CC1CC=S
product: CN1OC(O)=CC1CC=S
barrier: 3.46 ± 0.03 eV
reaction energy: 1.06 ± 0.03 eV

reactant: CN1OC(=O)CC1CC=S
product: CN(O)C(C=C=O)CC=S
barrier: 3.59 ± 0.03 eV
reaction energy: 1.32 ± 0.03 eV

reactant: O[C@@H]1C(S)=C[C@@H]1Cl
product: O/C=C(S)\C=C\Cl
barrier: 1.58 ± 0.02 eV
reaction energy: -0.28 ± 0.02 eV

reactant: O[C@@H]1C(S)=C[C@@H]1Cl
product: O/C=C(S)/C=C\Cl
barrier: 1.59 ± 0.02 eV
reaction energy: -0.31 ± 0.02 eV

reactant: O[C@@H]1C(S)=C[C@@H]1Cl
product: OC1[CH-]C=C1[SH+]Cl
barrier: 1.72 ± 0.02 eV
reaction energy: 1.65 ± 0.02 eV

reactant: O[C@@H]1C(S)=C[C@@H]1Cl
product: Cl.OC1C=CC1=S
barrier: 1.75 ± 0.02 eV
reaction energy: 0.73 ± 0.02 eV

reactant: O[C@@H]1C(S)=C[C@@H]1Cl
product: O[C@@H]1C(=S)C[C@@H]1Cl
barrier: 2.36 ± 0.02 eV
reaction energy: -0.11 ± 0.02 eV

reactant: O[C@@H]1C(S)=C[C@@H]1Cl
product: S[C@@]12C[C@H](Cl)[C@@H]1O2
barrier: 3.19 ± 0.03 eV
reaction energy: 0.70 ± 0.02 eV

reactant: C=C(C)/C(=C/F)[C@@H](C)[C@@H](C)O
product: CC1=C([C@@H](C)[C@@H](C)O)[C@@H](F)C1
barrier: 1.54 ± 0.03 eV
reaction energy: 0.03 ± 0.03 eV

reactant: C=C(C)/C(=C/F)[C@@H](C)[C@@H](C)O
product: C[C@@H]1/C(=C\F)C(C)(C)O[C@@H]1C
barrier: 2.34 ± 0.03 eV
reaction energy: -0.61 ± 0.03 eV

reactant: C=C(C)/C(=C/F)[C@@H](C)[C@@H](C)O
product: C.C=C(C)/C(=C/F)C(C)C=O
barrier: 4.01 ± 0.03 eV
reaction energy: 0.50 ± 0.03 eV

reactant: CCC1(C(=O)Br)CCS1
product: CCC1(Br)CCSC1=O
barrier: 1.88 ± 0.03 eV
reaction energy: -0.79 ± 0.03 eV

reactant: CCC1(C(=O)Br)CCS1
product: C=C.O/C(Br)=C1/CCS1
barrier: 2.87 ± 0.03 eV
reaction energy: 2.06 ± 0.03 eV

reactant: CCC1(C(=O)Br)CCS1
product: CC/C(CC=S)=C(/O)Br
barrier: 2.87 ± 0.09 eV
reaction energy: 0.91 ± 0.03 eV

reactant: CO[C@@H](C)[C@@H](O)C(C)=O
product: CO[C@@H](C)[C@H]1O[C@]1(C)O
barrier: 2.41 ± 0.02 eV
reaction energy: 0.87 ± 0.02 eV

reactant: CO[C@@H](C)[C@@H](O)C(C)=O
product: CC(=O)C(C)C=O.CO
barrier: 2.98 ± 0.02 eV
reaction energy: 0.46 ± 0.02 eV

reactant: CO[C@@H](C)[C@@H](O)C(C)=O
product: C=C(O)[C@H](O)[C@H](C)OC
barrier: 3.07 ± 0.02 eV
reaction energy: 0.56 ± 0.02 eV

reactant: CO[C@@H](C)[C@@H](O)C(C)=O
product: COC(C)/C(O)=C(/C)O
barrier: 3.09 ± 0.02 eV
reaction energy: 0.46 ± 0.02 eV

reactant: O=C1O[C@@]2(C(=O)F)C[C@@H]12
product: O=C=CCC(=O)C(=O)F
barrier: 1.10 ± 0.03 eV
reaction energy: -0.32 ± 0.03 eV

reactant: O=C1O[C@@]2(C(=O)F)C[C@@H]12
product: C=CC(=O)C(=O)F.[C-]#[O+]
barrier: 2.39 ± 0.03 eV
reaction energy: -0.34 ± 0.03 eV

reactant: O=C1O[C@@]2(C(=O)F)C[C@@H]12
product: O=C(F)C1=CC1.O=C=O
barrier: 2.45 ± 0.03 eV
reaction energy: 0.11 ± 0.03 eV

reactant: O=C1O[C@@]2(C(=O)F)C[C@@H]12
product: O=C1C=C/C(=C(\O)F)O1
barrier: 3.27 ± 0.09 eV
reaction energy: -0.62 ± 0.03 eV

reactant: CC1(OF)CO1
product: CC(=O)OCF
barrier: 1.17 ± 0.09 eV
reaction energy: -4.78 ± 0.02 eV

reactant: CC1(OF)CO1
product: C=[O+]C(C)=O.[F-]
barrier: 1.18 ± 0.09 eV
reaction energy: 0.21 ± 0.09 eV

reactant: C=CC(=O)C1=C=NCCC1=C
product: [O-]C1=CCCC2=C1C#[N+]CC2
barrier: 1.75 ± 0.10 eV
reaction energy: 0.37 ± 0.09 eV

reactant: C=CC(=O)C1=C=NCCC1=C
product: C=CC(=O)C1C#[N+][CH-]CC1=C
barrier: 2.69 ± 0.03 eV
reaction energy: 1.14 ± 0.03 eV

reactant: CCC(=C=O)C(O)S
product: CCC(=C=O)C=O.S
barrier: 1.52 ± 0.02 eV
reaction energy: 0.13 ± 0.02 eV

reactant: CCC(=C=O)C(O)S
product: CCC=C=O.OC=S
barrier: 1.70 ± 0.02 eV
reaction energy: 0.44 ± 0.02 eV

reactant: CCC(=C=O)C(O)S
product: CCC(=C=O)C=S.O
barrier: 1.74 ± 0.02 eV
reaction energy: 0.10 ± 0.02 eV

reactant: CCC(=C=O)C(O)S
product: CCC#CO.OC=S
barrier: 2.13 ± 0.03 eV
reaction energy: 1.73 ± 0.02 eV

reactant: CCC(=C=O)C(O)S
product: CCC#CO.O=CS
barrier: 2.13 ± 0.03 eV
reaction energy: 1.69 ± 0.02 eV

reactant: CCC(=C=O)C(O)S
product: CCC=C=O.O=CS
barrier: 2.56 ± 0.02 eV
reaction energy: 0.40 ± 0.02 eV

reactant: CCC(=C=O)C(O)S
product: CC[C@@H]1C(=O)O[C@H]1S
barrier: 2.72 ± 0.02 eV
reaction energy: -0.74 ± 0.02 eV

reactant: CCC(=N)P.NCC1CO1
product: CC[C@@](N)(P)NC[C@H]1CO1
barrier: 2.00 ± 0.03 eV
reaction energy: -0.56 ± 0.03 eV

reactant: CCC(=N)P.NCC1CO1
product: CCC=N.PNCC1CO1
barrier: 2.72 ± 0.03 eV
reaction energy: -0.11 ± 0.03 eV

reactant: CCC(=N)P.NCC1CO1
product: CC.N=C(P)NCC1CO1
barrier: 3.43 ± 0.03 eV
reaction energy: -0.31 ± 0.03 eV

reactant: CC1CCC2=C1C(=O)N2N
product: CC1CC/C(=N\N)C1=C=O
barrier: 0.33 ± 0.03 eV
reaction energy: -1.05 ± 0.03 eV

reactant: CC1CCC2=C1C(=O)N2N
product: CC1=C2[C@@]3(CC1)N(N)[C@@]23O
barrier: 3.46 ± 0.03 eV
reaction energy: 2.99 ± 0.03 eV